Calculated reaction energies (gas phase, no zero-point energy; relative to separate molecules; ±2 kJ/mol)

reaction, reaction energy (kJ/mol)
CN.N=CC(F)F -> CNC(N)C(F)F | -90
C=C(C)C=N.CN -> CNC/C(C)=C\N | -58
C=C(C)C=N.CN -> C=C(C)C(N)NC | -51